Computed reactions and their energies (electronic energies, gas phase; products apart; ±0.4 kcal/mol)

Reactant: C=C/C=C/C(OC)OC=C
Product: C=CC(/C=C/OC)CC=O
Reaction energy: -7.9 kcal/mol

Reactant: C=C/C=C/C(OC)OC=C
Product: C=C=O.C=CC/C=C\OC
Reaction energy: 12.6 kcal/mol

Reactant: C=C/C=C/C(OC)OC=C
Product: C=C/C=C/C(CC=O)OC
Reaction energy: -12.9 kcal/mol

Reactant: C=C/C=C/C(OC)OC=C
Product: C=CC=C=COC.CC=O
Reaction energy: 21.6 kcal/mol

Reactant: C=C/C=C/C(OC)OC=C
Product: C.C=C/C=C/C(=O)OC=C
Reaction energy: -17.0 kcal/mol

Reactant: C=COC(C=C)c1ccco1
Product: C=C/C=C1/OC=CC1CC=O
Reaction energy: -7.7 kcal/mol

Reactant: C=COC(C=C)c1ccco1
Product: C/C=C\c1ccco1.C=C=O
Reaction energy: -0.8 kcal/mol

Reactant: C=COC(C=C)c1ccco1
Product: C=CO/C(C=C)=C1/C=CCO1
Reaction energy: 9.9 kcal/mol

Reactant: C=COC(C=C)C(C)C
Product: CC(C)/C=C/CCC=O
Reaction energy: -17.0 kcal/mol

Reactant: C=COC(C=C)C(C)C
Product: CC(C)/C=C\CCC=O
Reaction energy: -15.8 kcal/mol

Reactant: C=COC(C=C)C(C)C
Product: C=CC=C(C)C.CC=O
Reaction energy: 0.9 kcal/mol

Reactant: C=COC(C=C)C(C)C
Product: CC(C)[C@@H]1O[C@H]2C[C@@H]1C2
Reaction energy: -4.8 kcal/mol

Reactant: C=COC(C=C)C(C)C
Product: C=C=CC(C)C.CC=O
Reaction energy: 17.1 kcal/mol

Reactant: C=COC(C=C)C(C)C
Product: C=CC.C=CO/C=C/C
Reaction energy: 24.1 kcal/mol

Reactant: C=COC(C=C)C(C)C
Product: CC(C)C1=CCCCO1
Reaction energy: -24.8 kcal/mol

Reactant: C=COC(C=C)C(C)C
Product: CC(C)[C@@H]1C=C[C@H](C)O1
Reaction energy: -20.2 kcal/mol